Calculated start, saddle point and product (gas phase, electronic energies; from a machine-learned potential, ±0.02 eV)

O=CC(O)[SiH2]S → O/C=C/O[SiH2]S ([1,3] shift of a group)

Reactant (Å):
O -0.866 1.862 0.466
C -1.292 0.732 0.452
C -0.428 -0.504 0.501
O -1.183 -1.660 0.140
Si 1.159 -0.356 -0.531
S 2.470 1.141 0.186
H -2.375 0.523 0.389
H -0.134 -0.648 1.544
H -1.341 -1.646 -0.808
H 1.886 -1.632 -0.449
H 0.710 -0.137 -1.923
H 1.498 2.066 0.228

Transition state (Å), 1.08 eV above it:
O -0.428 1.360 0.142
C -1.286 0.418 0.309
C -0.685 -0.818 0.545
O -1.361 -2.019 0.431
Si 0.913 0.171 -0.507
S 2.516 1.358 0.238
H -2.347 0.611 0.155
H 0.005 -0.779 1.393
H -1.227 -2.368 -0.452
H 1.722 -1.083 -0.548
H 0.445 0.387 -1.883
H 1.834 2.502 0.374

Product (Å), at -0.71 eV:
O 0.133 0.690 0.419
C -0.977 -0.115 0.252
C -1.144 -1.213 0.987
O -2.223 -2.044 0.935
Si 1.388 0.533 -0.631
S 2.849 1.990 -0.185
H -1.708 0.227 -0.472
H -0.414 -1.525 1.717
H -2.835 -1.729 0.266
H 2.052 -0.770 -0.466
H 0.876 0.685 -2.004
H 2.103 3.013 -0.622

Changing bonds at start, saddle and product (Å; atoms numbered as listed): C3-Si5 1.90, 2.15, 3.48; O1-Si5 3.17, 1.91, 1.64


CCC1OCN(C)O1 → C=[N+](C)[O-].CCC=O (retro-[3+2] cycloaddition)

Reactant (Å):
C -0.385 -2.021 -1.862
C -0.386 -0.512 -1.668
C 0.255 -0.121 -0.361
O -0.484 -0.555 0.765
C -0.982 0.634 1.370
N -0.008 1.653 1.076
C 1.211 1.505 1.867
O 0.288 1.310 -0.283
H -0.873 -2.295 -2.795
H -0.911 -2.511 -1.045
H 0.633 -2.411 -1.890
H -1.403 -0.119 -1.667
H 0.159 -0.015 -2.473
H 1.265 -0.533 -0.271
H -1.080 0.471 2.439
H -1.936 0.918 0.923
H 1.954 2.192 1.474
H 1.607 0.486 1.858
H 0.976 1.789 2.891

Transition state (Å), 1.18 eV above it:
C -0.493 -2.112 -2.016
C -0.455 -0.647 -1.595
C 0.243 -0.500 -0.269
O -0.362 -0.826 0.812
C -0.982 0.959 1.472
N 0.115 1.543 1.057
C 1.278 1.675 1.917
O 0.393 1.306 -0.218
H -0.981 -2.230 -2.982
H -1.034 -2.706 -1.281
H 0.516 -2.518 -2.100
H -1.466 -0.251 -1.493
H 0.068 -0.045 -2.339
H 1.323 -0.693 -0.302
H -1.143 0.869 2.535
H -1.809 0.918 0.789
H 1.887 2.491 1.541
H 1.843 0.744 1.883
H 0.957 1.887 2.933

Product (Å), at 0.60 eV:
C -0.456 -2.341 -2.236
C -0.653 -1.052 -1.440
C 0.121 -1.116 -0.158
O -0.378 -1.199 0.943
C -0.972 1.673 1.470
N 0.249 1.692 1.033
C 1.369 1.879 1.958
O 0.584 1.501 -0.182
H -0.975 -2.284 -3.192
H -0.842 -3.200 -1.690
H 0.599 -2.517 -2.441
H -1.703 -0.890 -1.204
H -0.283 -0.196 -2.005
H 1.218 -1.142 -0.273
H -1.147 1.815 2.522
H -1.756 1.490 0.757
H 1.977 2.690 1.570
H 1.944 0.958 1.958
H 1.005 2.105 2.955

Bond lengths, start to saddle to product (Å; atoms in order): C3-O8 1.43, 1.81, 2.66; O4-C5 1.42, 2.00, 2.98


C=N[C@H]1C[C@H](C)N(CC)C1 → C=N[C-]1CC(C)[NH+](CC)C1 (hydrogen shift)

Reactant (Å):
C -1.101 1.612 -3.252
N -0.688 0.490 -2.830
C 0.072 0.437 -1.592
C -0.105 1.553 -0.549
C -0.007 0.836 0.813
C 0.989 1.481 1.756
N 0.361 -0.548 0.484
C -0.021 -1.485 1.526
C 0.441 -2.902 1.234
C -0.261 -0.816 -0.801
H -1.653 1.642 -4.185
H -0.935 2.559 -2.734
H 1.123 0.371 -1.883
H 0.646 2.336 -0.643
H -1.085 2.018 -0.658
H -1.003 0.841 1.285
H 1.972 1.510 1.287
H 0.684 2.500 1.991
H 1.073 0.934 2.694
H 0.428 -1.149 2.460
H -1.115 -1.472 1.670
H -0.061 -3.314 0.360
H 0.217 -3.549 2.080
H 1.516 -2.921 1.054
H 0.138 -1.716 -1.266
H -1.357 -0.919 -0.722

Transition state (Å), 2.85 eV above it:
C -0.418 1.646 -3.441
N -0.398 0.503 -2.858
C -0.192 0.409 -1.494
C -0.476 1.557 -0.536
C -0.299 0.866 0.839
C 0.754 1.509 1.716
N 0.088 -0.529 0.437
C 0.197 -1.522 1.507
C 0.757 -2.837 1.000
C -0.761 -0.786 -0.768
H -0.531 1.680 -4.518
H -0.300 2.594 -2.912
H 0.878 -0.190 -0.422
H 0.218 2.392 -0.645
H -1.493 1.961 -0.640
H -1.249 0.793 1.372
H 1.713 1.522 1.197
H 0.467 2.539 1.918
H 0.876 1.006 2.674
H 0.851 -1.110 2.272
H -0.790 -1.664 1.957
H 0.082 -3.315 0.292
H 0.905 -3.519 1.835
H 1.716 -2.682 0.510
H -0.495 -1.731 -1.229
H -1.822 -0.767 -0.485

Product (Å), at 2.37 eV:
C -0.818 1.718 -3.431
N -0.546 0.577 -2.875
C -0.188 0.484 -1.574
C -0.427 1.575 -0.562
C -0.074 0.907 0.774
C 1.091 1.535 1.508
N 0.255 -0.544 0.421
C 0.010 -1.497 1.528
C 0.490 -2.891 1.179
C -0.488 -0.782 -0.872
H -1.055 1.740 -4.485
H -0.774 2.668 -2.895
H 1.238 -0.549 0.145
H 0.196 2.458 -0.729
H -1.476 1.926 -0.548
H -0.945 0.834 1.425
H 1.946 1.623 0.837
H 0.812 2.535 1.831
H 1.388 0.970 2.393
H 0.523 -1.114 2.408
H -1.061 -1.482 1.723
H -0.077 -3.308 0.350
H 0.369 -3.544 2.040
H 1.546 -2.885 0.908
H -0.125 -1.677 -1.371
H -1.537 -0.947 -0.544

Bond lengths, start to saddle to product (Å; atoms in order): C3-H13 1.09, 1.63, 2.46; N7-H13 2.65, 1.22, 1.02